Lowest calculated barriers found (gas phase, electronic energies; products apart; closed-shell steps only; from a machine-learned potential)

From C=NCC1(C)CCC1(C)C

| product | barrier (kcal/mol) | reaction energy (kcal/mol) | kind |
|---|---|---|---|
| C=NC.CC1=CCC1(C)C | 60.6 ± 0.7 | 25.5 ± 0.7 |  |
| C=C(C)C.C=NCC(=C)C | 65.0 ± 2.1 | 19.4 ± 0.7 | retro-[2+2] cycloaddition |
| [CH2-][NH+]1CC2(C)CCC2(C)C1 | 67.5 ± 2.1 | 47.9 ± 0.7 |  |
| C=NC1(C)CCC(C)(C)C1 | 102.8 ± 0.7 | -19.1 ± 0.7 |  |

From FO[C@H](S)N1[C@@H]2O[C@@]21S

| product | barrier (kcal/mol) | reaction energy (kcal/mol) | kind |
|---|---|---|---|
| O=C(S)/C=N/C(S)OF | 12.8 ± 0.6 | -76.1 ± 0.6 |  |
| O=C/C(S)=N/C(S)OF | 14.5 ± 0.6 | -73.4 ± 0.6 |  |
| F.O=C(S)N1[C@@H]2O[C@@]21S | 39.1 ± 2.2 | -86.5 ± 0.6 | loss of hydrogen fluoride |

From C=C/C=N/O[C@H](N)[C@H](C)N

| product | barrier (kcal/mol) | reaction energy (kcal/mol) | kind |
|---|---|---|---|
| C=C/C=[NH+]/[O-].CC(N)C=N | 34.4 ± 0.7 | 29.9 ± 0.7 |  |
| C=CCN=O.CC(N)C=N | 52.8 ± 0.7 | 39.5 ± 0.7 |  |
| C=C/C=N/O[C-](N)C(C)[NH3+] | 79.0 ± 0.7 | 68.5 ± 0.7 | [1,3] hydrogen shift |